Calculated reactions, lowest barriers found (gas phase, electronic energies; reactants and products apart; closed-shell steps only; machine-learned potential)

Reactant: CN1C=C(O)C(=O)C1
Product: C[N+]1=CC(O)C([O-])=C1
Reaction energy: 103 ± 2 kJ/mol
Barrier: 254 ± 3 kJ/mol

Reactant: CN1C=C(O)C(=O)C1
Product: Cn1cc(O)c(O)c1
Reaction energy: 14 ± 2 kJ/mol
Barrier: 310 ± 3 kJ/mol

Reactant: C[C@H]1[C@H]2S[C@H]2S[C@@H]1C
Product: C[C@H]1SC=C(S)[C@@H]1C
Reaction energy: 5 ± 2 kJ/mol
Barrier: 203 ± 9 kJ/mol

Reactant: C[C@H]1[C@H]2S[C@H]2S[C@@H]1C
Product: C[C@H]1C=C(S)S[C@@H]1C
Reaction energy: 8 ± 2 kJ/mol
Barrier: 248 ± 9 kJ/mol

Reactant: C[C@H]1[C@H]2S[C@H]2S[C@@H]1C
Product: C=C[C@@H](C)[C@H]1S[C@H]1S
Reaction energy: 100 ± 2 kJ/mol
Barrier: 308 ± 2 kJ/mol

Reactant: C[C@H]1[C@H]2S[C@H]2S[C@@H]1C
Product: C/C=C(\C)[C@H]1S[C@H]1S
Reaction energy: 87 ± 2 kJ/mol
Barrier: 329 ± 2 kJ/mol

Reactant: C=C1CNNSC1
Product: C=C(C)CNN=S
Reaction energy: 23 ± 2 kJ/mol
Barrier: 165 ± 2 kJ/mol

Reactant: C=C1CNNSC1
Product: C=C(CS)CN=N
Reaction energy: 23 ± 2 kJ/mol
Barrier: 183 ± 9 kJ/mol

Reactant: C=C1CNNSC1
Product: C=C(C)CSN=N
Reaction energy: 18 ± 2 kJ/mol
Barrier: 201 ± 2 kJ/mol

Reactant: C=C1CNNSC1
Product: C=C(C=S)CNN
Reaction energy: 22 ± 2 kJ/mol
Barrier: 268 ± 2 kJ/mol

Reactant: C=C1CNNSC1
Product: C=C(C)C/N=[NH+]\[S-]
Reaction energy: 27 ± 2 kJ/mol
Barrier: 294 ± 2 kJ/mol

Reactant: C=C1CNNSC1
Product: C=CCSNN=C
Reaction energy: 50 ± 2 kJ/mol
Barrier: 457 ± 2 kJ/mol

Reactant: CC/C(N)=C\N=C(\C)Cl
Product: C/C=C(N)/C=N\C(C)Cl
Reaction energy: 46 ± 3 kJ/mol
Barrier: 203 ± 3 kJ/mol

Reactant: C=CC/C=C/C(=C)F
Product: C=CCC1C=C(F)C1
Reaction energy: 44 ± 2 kJ/mol
Barrier: 191 ± 3 kJ/mol

Reactant: C=CC/C=C/C(=C)F
Product: FC1=C[C@H]2C[C@H]2CC1
Reaction energy: -53 ± 2 kJ/mol
Barrier: 193 ± 2 kJ/mol

Reactant: C=CC/C=C/C(=C)F
Product: FC1=C[C@H]2C[C@@H]2CC1
Reaction energy: 92 ± 2 kJ/mol
Barrier: 223 ± 2 kJ/mol

Reactant: C=CC/C=C/C(=C)F
Product: C#CC(=C)F.C=CC
Reaction energy: 173 ± 2 kJ/mol
Barrier: 301 ± 2 kJ/mol

Reactant: C=CC/C=C/C(=C)F
Product: C=C/C=C/C=C(\C)F
Reaction energy: -31 ± 2 kJ/mol
Barrier: 302 ± 2 kJ/mol

Reactant: C=CC/C=C/C(=C)F
Product: C#C.C=CCC(=C)F
Reaction energy: 177 ± 2 kJ/mol
Barrier: 316 ± 3 kJ/mol

Reactant: C=CC/C=C/C(=C)F
Product: C=C=C=CCC=C.F
Reaction energy: 154 ± 2 kJ/mol
Barrier: 360 ± 2 kJ/mol

Reactant: CC(O)N=C=N.PCC/C=C\S
Product: C[C@H](O)N=C=N[C@H](CS)CCP
Reaction energy: -77 ± 4 kJ/mol
Barrier: 226 ± 4 kJ/mol

Reactant: CC(O)N=C=N.PCC/C=C\S
Product: C[C@H](O)/N=C/N[C@H](S)/C=C/CP
Reaction energy: -66 ± 4 kJ/mol
Barrier: 236 ± 4 kJ/mol